Addition, calculated reaction energy (electronic energies, gas phase; relative to separate molecules; from a machine-learned potential, ±0.8 kcal/mol)

(reaction energy; kcal/mol)
CC(=C=N)CBr.SN1CC1CCl | C[C@H](CBr)C(=N)SN1C[C@@H]1CCl | -36.5
C/C=C(\[SiH3])S.CC1(O)C[SiH2]1 | C[C@H](O[C@]1(C)C[SiH2]1)[C@H]([SiH3])S | -15.3
CC(=O)N(C)O.N=CCC(F)Br | CC(=O)N(C)O[C@H](N)C[C@H](F)Br | -19.0
C=CP1CC1=O.N=C(S)NCN | N=C(NCN)SCCP1CC1=O | -22.5
C=C1CSSN1.NC[C@H]1O[C@H]1N | N[C@@H]1O[C@@H]1CNC[C@H]1CSSN1 | -22.8
CNCC(C)=N.SC1=CCC=N1 | CNC[C@](C)(N)[C@@]1(S)C=CC=N1 | -18.2